Retro-[4+2] cycloaddition: 6 computed examples (gas phase, electronic energies; products apart; closed-shell steps only)

(reaction energy; kJ/mol)
O=C1O[C@@H]2C=N[C@H]1O2 | O=C=O.c1cocn1 | -148 ± 2
C=C(BN)C1=CCNCO1 | C=CC(=O)C(=C)BN.C=N | 106 ± 3
CC[C@@H]1C=C=CO[C@@H]1C | C#C/C=C\CC.CC=O | -9 ± 2
CC1(O)C=C(S)OCC1 | C/C(O)=C\C(=O)S.C=C | 68 ± 3
CC1(C)OC(O)=C=C(S)C1Cl | CC(C)=O.OC#C/C(S)=C\Cl | 100 ± 3
C1=C2NN2CCC1 | C=C.C=CC1=NN1 | 118 ± 2